Loss of ammonia: 12 computed examples (gas phase, electronic energies; products apart; closed-shell steps only; from a machine-learned potential, ±0.7 kcal/mol)

barrier, reaction energy in kcal/mol
CN(N)/C(=C\O)CCl>>C/N=C(\C=O)CCl.N  33  -10
CNC(N)(O)OF>>CNC(=O)OF.N  38  -3
C#C[C@H](C)C(=C)[C@@](C)(N)O>>C#CC(C)C(=C)C(C)=O.N  41  +5
CC[C@]1(N)N=N[C@H](C)CO1>>CCC1=NN=C(C)CO1.N  42  +2
CC1=C(C#N)N(N)CCC1>>CC1=CCCN=C1C#N.N  53  -7
CCC(=N)PC(N)=O>>CCC(=N)P=C=O.N  59  +24
CC(C)C/C(O)=C\C(N)=O>>CC(C)CC(=O)C=C=O.N  72  +24
CN(N)C(=O)C(=N)Cl>>C=NC(=O)C(=N)Cl.N  73  +3
NC/C=C(\O)CCCO>>C=C/C(O)=C\CCO.N  73  +18
CCC(CCCN)COC>>C=CCC(CC)COC.N  74  +13
N/C=C(\O)CC(F)F>>N.O=C=CCC(F)F  75  +15
CC1=C(C#N)N(N)CCC1>>CC1=C(C#N)N=CCC1.N  78  -10